Dissociation, calculated (gas phase, no zero-point energy; products in contact; closed-shell steps only; from a machine-learned potential)

reaction energy in eV
C=CC(=C=C(N)Br)NCC → C=C/C(C#CN)=[NH+]\CC.[Br-]: 0.07 ± 0.03
CNC(N)Cl → CNC=[NH2+].[Cl-]: -0.44 ± 0.02
CON(S)CNC#CSC → CSC#CNCN=[SH+].C[O-]: 1.88 ± 0.09
CN=C=CC(O)Br → CN=C=CC=[OH+].[Br-]: 1.02 ± 0.02